Easiest reactions found, calculated (gas phase, no zero-point energy; products apart; machine-learned potential)

product, barrier, reaction energy (eV)

From C=C(O)/N=N\[SiH2]C
C=C1N=N[SiH](C)O1.[H][H]	1.34 ± 0.02	-0.94 ± 0.02
C=C=O.C[SiH3].N#N	1.57 ± 0.02	-1.33 ± 0.02
C[SiH]1CC(O)=NN1	1.89 ± 0.09	-2.13 ± 0.02